Isomers by computed energy, kcal/mol (gas phase, electronic energies; best shapes found; ±0.6 kcal/mol)

isomer,energy
CC(C=C=S)/C=C\F,0.0
CC(C=C=S)/C=C/F,0.1
C#CSC(F)/C=C/C,14.7

isomer,energy
CC(C)[C@@]1(Cl)[C@@H](C)CO[C@H]1F,0.0
C=C(C)[C@](Cl)(C(C)C)[C@@H](O)F,9.9
C=C(C)[C@@](O)(C(C)C)[C@@H](F)Cl,21.0

isomer,energy
CC/C(C=O)=C/C(C)=N,0.0
CCC(=C=C(C)N)C=O,12.9
C/C(N)=C1\C(=C\O)C1C,34.5
CCC1=C(C(C)=N)C1O,34.7

isomer,energy
CC1=C(C(O)O)C2(CO2)C1,0.0
C=C(C)/C(=C1\CO1)C(O)O,2.6
CC1=C(C(O)O)C(CO)=C1,21.1